Calculated relative energies of isomers, kJ/mol (gas phase, electronic energies; best shapes found; ±3 kJ/mol)

isomer,energy
CCC1=N[C@H](O)[C@H](C)CC1,0
C=CC(O)N(C)C(=C)CC,144
C=C[C-](O)/[N+](C)=C(\C)CC,258
C=[C-]C(O)[NH+](C)C(=C)CC,410

isomer,energy
CC(C)C/C=C(\C=O)C(N)=O,0
CC(C)/C=C/C(C=O)=C(\N)O,23
CC(C)/C=C/C(C=O)C(N)=O,25
CC(C)[C@H]1C[C@@H](C=O)C(=N)O1,30